[R]C#N with hydroxyborane (addition): calculated barriers against R (electronic energies, gas phase; relative to separate molecules; lowest routes found)

R = 2-oxopropyl: BO.CC(=O)CC#N → CC(=O)C/C=N/BO

| R | barrier (eV) | reaction energy (eV) |
|---|---|---|
| 2-oxopropyl | 0.87 ± 0.02 | -1.30 ± 0.02 |
| difluoromethyl | 0.88 ± 0.02 | -1.65 ± 0.02 |
| amino | 0.75 ± 0.02 | -1.96 ± 0.02 |
| 2-thienyl | 0.88 ± 0.03 | -1.45 ± 0.03 |
| cyclobutyl | 0.87 ± 0.02 | -1.21 ± 0.02 |
| methylthio | 0.89 ± 0.02 | -1.48 ± 0.02 |
| chloro | 0.90 ± 0.02 | -1.90 ± 0.02 |
| mercapto | 1.01 ± 0.02 | -1.57 ± 0.02 |
| benzyl | 0.92 ± 0.03 | -1.27 ± 0.03 |
| trimethylsilyl | 1.05 ± 0.02 | -0.63 ± 0.02 |
| methylsulfonyl | 0.83 ± 0.02 | -1.82 ± 0.02 |
| cyanomethyl | 0.91 ± 0.02 | -1.50 ± 0.02 |
| phenyl | 0.98 ± 0.03 | -1.37 ± 0.03 |
| dihydroxyboryl | 1.29 ± 0.02 | -1.00 ± 0.02 |
| isopropyl | 0.95 ± 0.02 | -1.23 ± 0.02 |